Isomers by computed energy, kcal/mol (gas phase, no zero-point energy; best shapes found; from a machine-learned potential, ±0.8 kcal/mol)

isomer,energy
CC/C(C)=N\C(=N\C)OC=O,0
C=C(CC)N/C(=N/C)OC=O,3
C=C(CC)N1OCO/C1=N\C,50

isomer,energy
CS(=O)C(CC(N)=O)C(=O)O,0
CS(=O)C1CC(=O)NC1(O)O,6
CS(=O)C1CC(N)(O)OC1=O,7
C[S+](O)/C(CC(N)=O)=C(\[O-])O,13
CS(=O)C(CC(=N)O)C(=O)O,14
[CH2-][S+](O)C(CC(N)=O)C(=O)O,30